CP(C)/C=C/[N+](=O)[O-] with 7 partners: lowest computed barriers found (electronic energies, gas phase; relative to separate molecules; products in contact; from a machine-learned potential, ±0.8 kcal/mol)

| partner | products | barrier (kcal/mol) | reaction energy (kcal/mol) |
|---|---|---|---|
| hydrogen chloride | CP(C)C(Cl)/C=[N+](/[O-])O | 12 | -3 |
| trimethylamine | CP(C)C=C=[N+]([O-])[O-].C[NH+](C)C | 31 | 29 |
| hydrogen bromide | CP(C)C(Br)/C=[N+](/[O-])O | 13 | -6 |
| trimethylphosphine | CP(C)/C=C/N1OP(C)(C)(C)O1 | 19 | -16 |
| silane | CP(C)C/C=[N+](/[O-])O[SiH3] | 32 | -40 |
| hydrazoic acid | CP(C)[C@@H]1N=NN[C@H]1[N+](=O)[O-] | 20 | -27 |
| diazomethane | CP(C)[C@@H]1N=NC[C@H]1[N+](=O)[O-] | 10 | -37 |